Isomers by computed energy, eV (gas phase, electronic energies; best shapes found; ±0.03 eV)

CC[C@@H](O[C@@H](C)CO)C(N)=O  0.00
CC[C@H]1O[C@@H](C)CO[C@@]1(N)O  0.19
CC[C@@H](O[C@@H](C)CO)C(=N)O  0.48
CC[CH-][OH+]C(C)COC(N)=O  3.22

BC(C#N)CN  0.00
[BH3-]C(C#N)C=[NH2+]  0.46
N=C=CC1[BH2-][NH2+]1  0.57
[BH3-]C(C#[NH+])C=N  1.70